Calculated relative energies of isomers, eV (gas phase, no zero-point energy; best shapes found; from a machine-learned potential, ±0.03 eV)

C/C=C(/Cl)C(=O)CC(C)CBr < CC(CBr)CC1=C(Cl)CCO1 < CC(CBr)CC(=O)C1(Cl)CC1 < CC(C=C=C(Cl)CCO)CBr
0.00, 0.11, 0.25, 1.20

---

CCC1(Cl)NNCO1 < C[C@H](Cl)[C@H]1NNCO1 < C/C=C(/Cl)NNCO
0.00, 0.19, 0.84